[3,3] sigmatropic shift, calculated (gas phase, electronic energies; closed-shell steps only)

reaction energy in kcal/mol
C#CC[C@H]1C(=O)NC(=O)[C@@H]1OC>>C=C=COC1=CC(OC)C(=O)N1  +37.9 ± 0.8
C=C=C1CSC(=O)OC1F>>C=C1OC(=S)OC(F)C1=C  +2.4 ± 0.7
C#C[C@H]1C(=O)NC(=O)[C@H]1C#N>>O=C1C=C=CN=C=CC(=O)N1  +38.9 ± 0.8
CC#CCPC(C)=C(Cl)Cl>>C=C=C(C)C(Cl)(Cl)C(C)=P  +6.5 ± 0.7
C=C(C)OCC1=CC1>>C=C1CC1CC(C)=O  -34.0 ± 0.3
C#C[C@H]1C(=O)NC(=O)[C@H]1CC#N>>N#CC/C=C1/NC(=O)C=C=CO1  +46.5 ± 0.8
C=C[C@H]1C(=O)NC(=O)[C@@H]1SC>>CS/C=C1\NC(=O)C=CCO1  +31.2 ± 0.8
C=C=NN(C)/C(S)=N/C>>C/N=C(\S)N(C)CC#N  -42.4 ± 0.6
C#CCN=C=COO>>C=C=CC(C#N)OO  -38.4 ± 0.6
C=C=C1CSC(=O)OC1F>>C=C1OC(=O)SC/C1=C/F  -9.9 ± 0.7
C=C=C(CO)N=C=C(C)Br>>CC(Br)(C#N)CC#CCO  -28.9 ± 0.7
C#CCCC(=C=C)OC(=O)O>>C#CCCC#CCOC(=O)O  -2.2 ± 0.5